Lowest calculated barriers found (gas phase, no zero-point energy; reactants and products apart; closed-shell steps only)

NC1(C=O)CO1.O=N/C(Cl)=[NH+]\[O-]
  N=C1OCC1O.O=N/C(Cl)=N\O   Ea = 15.8 ± 2.2 kcal/mol   energy change -13.6 ± 2.2 kcal/mol
  N[C@@]1([C@H](O)C(Cl)(N=O)N=O)CO1   Ea = 36.8 ± 2.2 kcal/mol   energy change -12.7 ± 2.2 kcal/mol  (addition)

* * *

C#CC=C(CC)CC
  C=C=C/C(=C\C)CC   Ea = 53.0 ± 0.4 kcal/mol   energy change -0.6 ± 0.3 kcal/mol  ([1,5] hydrogen shift)
  C=C1C=C(CC)C1C   Ea = 90.1 ± 2.0 kcal/mol   energy change -5.7 ± 0.3 kcal/mol

* * *

COC(C)(F)C1NN1
  C=C(OC)C1NN1.F   Ea = 49.9 ± 0.6 kcal/mol   energy change 19.3 ± 0.6 kcal/mol  (loss of hydrogen fluoride)
  COC(C)=C1NN1.F   Ea = 59.8 ± 0.6 kcal/mol   energy change 31.1 ± 0.6 kcal/mol  (loss of hydrogen fluoride)
  CO[C@@]1(C)NN[C@H]1F   Ea = 68.2 ± 0.6 kcal/mol   energy change 5.7 ± 0.6 kcal/mol
  CC(F)=C1NN1.CO   Ea = 86.3 ± 0.6 kcal/mol   energy change 38.7 ± 0.6 kcal/mol  (loss of methanol)
  COC(C)(F)/C=N/N   Ea = 94.0 ± 2.1 kcal/mol   energy change -13.7 ± 0.6 kcal/mol